Calculated barriers (electronic energies, gas phase; ±3 kJ/mol)

# CSC(Br)CCOC(C)=O

| product | barrier (kJ/mol) | kind |
|---|---|---|
| Br.CS/C=C/COC(C)=O | 176 | loss of hydrogen bromide |
| CSC(CBr)COC(C)=O | 310 |  |
| C=C(O)OCCC(Br)SC | 316 | [1,3] hydrogen shift |
| CS[C@]1(Br)CCO[C@]1(C)O | 332 |  |